Loss of bromomethane, calculated (gas phase, electronic energies; products apart; closed-shell steps only)

reaction energy, barrier in kJ/mol
NC(C#CCO)CBr | CBr.N=CC#CCO | +84 ± 2 | 315 ± 9
C[SiH2]CC(N)CBr | CBr.C[SiH2]/C=C/N | +75 ± 2 | 367 ± 2
C[SiH2]CC(N)CBr | CBr.C[SiH2]/C=C\N | +78 ± 2 | 348 ± 2
CSCOC(C)OCBr | CBr.CSCOC(C)=O | -48 ± 3 | 367 ± 3